Calculated relative energies of isomers, kJ/mol (gas phase, electronic energies; best shapes found; machine-learned potential, ±3 kJ/mol)

C1=CC=C(C2CC2)CC=C1  0
C1=CC=CC(C2CC2)C=C1  11
C1=C[C@@H]2[C@H](C=C1)[C@H]2C1CC1  34

CCNC(=S)NCC(=O)O  0
CC/N=C(\S)NCC(=O)O  58
CCN/C(S)=N\CC(=O)O  67
CC/N=C(/S)NCC(=O)O  80
CC/N=C1/NCC(O)(O)S1  88
CC[NH2+]/C([S-])=N/CC(=O)O  96
CC/N=C(\[S-])[NH2+]CC(=O)O  112